Calculated relative energies of isomers, kcal/mol (gas phase, no zero-point energy; best shapes found)

isomer,energy
Cc1ccc(C2=CCC=C2)cc1,0
Cc1ccc(C2C=CC=C2)cc1,5 ± 1
Cc1ccc(/C=C2\C=CC2)cc1,29 ± 1
Cc1ccc([C@H]2[C@@H]3C=C[C@@H]32)cc1,50 ± 1
Cc1ccc(CC2=CC=C2)cc1,66 ± 1

isomer,energy
CCC(=O)CC(=O)CF,0
CCC(=O)/C=C(/O)CF,3 ± 1
CC/C(O)=C/C(O)=C/F,13 ± 1
CCC1=CC(O)(CF)O1,29 ± 1
CCC(O)=C=C(O)CF,34 ± 1

isomer,energy
CC(=O)C/C(=C/C(=O)O)OC(C)=O,0
CC(=O)O/C(O)=C\C(=O)/C=C(/C)O,9 ± 1
CC(=O)CC(=O)/C=C(/O)OC(C)=O,12 ± 1
CC(=O)CC1=C[C@]2(O)O[C@](C)(O1)O2,31 ± 1

isomer,energy
C[Si](C)(C)/C(O)=C/C(=O)CCN,0
C[Si](C)(C)C(=O)/C=C(\O)CCN,4 ± 1
C[Si](C)(C)/C(O)=C/C(O)=C/CN,12 ± 1
C[Si](C)(C)C(O)=C=C(O)CCN,37 ± 1

isomer,energy
C#C/C(S)=C(\C)F,0
C#C[C@@H]1S[C@@]1(C)F,1 ± 1
C#CC(F)C(C)=S,6 ± 1
C#CC(C)(F)C=S,7 ± 1
C=C=CSC(=C)F,8 ± 1
C#CC(S)C(=C)F,8 ± 1
CC1(F)C=C=CS1,27 ± 2

isomer,energy
C/N=C(O)\C(Cl)=C(/N)OC,0
C/N=C(/[C]O)C(N)(Cl)OC,53 ± 1
COC(N)(Cl)C1=C(O)N1C,63 ± 1